Computed activation energies (electronic energies, gas phase; from a machine-learned potential, ±0.3 kcal/mol)

Start: C/C=C/C(CC)OC
- C=O.CC/C=C/CC: Ea = 49.0 kcal/mol  (loss of formaldehyde)
- C/C=C/C=C/C.CO: Ea = 70.0 kcal/mol  (loss of methanol)
- CC/C=C\C(C)OC: Ea = 70.1 kcal/mol  ([1,3] shift of a group)
- CC=C=CCC.CO: Ea = 78.6 kcal/mol  (loss of methanol)
- C=C/C=C/CC.CO: Ea = 84.0 kcal/mol  (loss of methanol)
- C=C/C=C\CC.CO: Ea = 85.7 kcal/mol  (loss of methanol)

---

Start: CC(=O)C1(C=O)CC1
- CC(=O)C1=COCC1: Ea = 44.7 kcal/mol  ([1,3] shift of a group)
- CCC(=C=O)C(C)=O: Ea = 54.1 kcal/mol
- C=C(O)C1(C=O)CC1: Ea = 66.9 kcal/mol  ([1,3] hydrogen shift)
- C=C1OC(O)C12CC2: Ea = 71.5 kcal/mol